Lowest calculated barriers found (gas phase, electronic energies; reactants and products apart; ±3 kJ/mol)

From CC#CCSC.OB1NC1F
  CSC/C=C(\C)OB1NC1F   Ea = 215 kJ/mol, ΔE = -110 kJ/mol
  CSC/C=C(\C)N1B(O)C1F   Ea = 281 kJ/mol, ΔE = -149 kJ/mol

From CC/C=N/C=N.CC1BSCO1
  CC[C@@H](C[C@H]1BSCO1)/N=C\N   Ea = 183 kJ/mol, ΔE = -102 kJ/mol

From C[C@@H]1O[C@]2(F)O[C@H]12
  C/C=C\OC(=O)F   Ea = 150 kJ/mol, ΔE = -211 kJ/mol
  C[C@@H]1O[C@H]1C(=O)F   Ea = 160 kJ/mol, ΔE = -150 kJ/mol
  CC(=O)CC(=O)F   Ea = 164 kJ/mol, ΔE = -258 kJ/mol

From C=C(O)/C(CN)=C(/C)O
  CC(=O)/C(CN)=C(\C)O   Ea = 77 kJ/mol, ΔE = -63 kJ/mol
  C=C=C(CN)C(C)=O.O   Ea = 176 kJ/mol, ΔE = +74 kJ/mol
  CC(=O)/C(CN)=C(/C)O   Ea = 202 kJ/mol, ΔE = -83 kJ/mol

From N#CC1CP1O.PC1=NCC=C1
  N=C([C@@H]1C=CN=C1P)[C@@H]1CP1O   Ea = 139 kJ/mol, ΔE = -34 kJ/mol
  OP1CC1=C=NC1CCN=C1P   Ea = 196 kJ/mol, ΔE = +66 kJ/mol

From C/C=C1/COC1(O)F
  C/C=C1/COC1=O.F   Ea = 129 kJ/mol, ΔE = -20 kJ/mol
  C/C=C(/CO)C(=O)F   Ea = 168 kJ/mol, ΔE = -87 kJ/mol
  CC(F)C1=C(O)OC1   Ea = 233 kJ/mol, ΔE = +49 kJ/mol
  C=O.CC=C=C(O)F   Ea = 299 kJ/mol, ΔE = +172 kJ/mol
  CC[C@@]12CO[C@]1(F)O2   Ea = 302 kJ/mol, ΔE = +108 kJ/mol